Calculated reactions, lowest barriers found (gas phase, electronic energies; products apart; closed-shell steps only)

From C[C@@H]1NOC[C@@]1(N)[SiH3]
→ C[C@H](N)[C@](N)([SiH3])C=O: reaction energy -1.52 ± 0.02 eV, activation energy 2.62 ± 0.09 eV
→ C[C@@H]1NOC[C@@H]1[SiH2]N: reaction energy -1.23 ± 0.02 eV, activation energy 2.75 ± 0.03 eV
→ CC1NOC=C1[SiH3].N: reaction energy 0.23 ± 0.02 eV, activation energy 3.08 ± 0.02 eV

From C#CC(=O)[C@]1(O)C[C@@H](C)C1
→ C=C=C=O.CC1CC(=O)C1: reaction energy 0.81 ± 0.02 eV, activation energy 2.05 ± 0.02 eV
→ C=C1O[C@]2(C[C@@H](C)C2)C1=O: reaction energy -0.44 ± 0.02 eV, activation energy 3.31 ± 0.02 eV
→ C[C@H]1C[C@]2(C1)OC=CC2=O: reaction energy -1.50 ± 0.02 eV, activation energy 3.41 ± 0.02 eV
→ C#CC(=O)C(=O)CC(C)C: reaction energy -0.36 ± 0.02 eV, activation energy 3.50 ± 0.02 eV

From NO[C@@]1(F)C[C@H]1N
→ N.N=CCC(=O)F: reaction energy -2.54 ± 0.02 eV, activation energy 1.20 ± 0.09 eV
→ CC(F)(C=N)ON: reaction energy -0.80 ± 0.02 eV, activation energy 2.28 ± 0.02 eV
→ NC(N)C1(F)CO1: reaction energy -1.70 ± 0.02 eV, activation energy 2.54 ± 0.09 eV
→ F.NOC1=CC1N: reaction energy 1.79 ± 0.02 eV, activation energy 2.97 ± 0.02 eV

From N[C@@H]1C2=CCC[C@H]21
→ N=CC1C=CCC1: reaction energy -2.07 ± 0.02 eV, activation energy 1.07 ± 0.02 eV

From C=C(C)C1(C#N)NO1
→ C=C(C)/C(C#N)=[NH+]/[O-]: reaction energy -0.61 ± 0.02 eV, activation energy 1.72 ± 0.09 eV
→ CC1(C)N2OC21C#N: reaction energy 0.67 ± 0.03 eV, activation energy 3.31 ± 0.09 eV

From C[C@@H]1[C@H](C)C1(N)N
→ C[C@@H]1C(=N)[C@@H]1C.N: reaction energy 1.09 ± 0.02 eV, activation energy 2.61 ± 0.02 eV
→ C[C-]1[C@@H](C)[C@]1(N)[NH3+]: reaction energy 3.17 ± 0.02 eV, activation energy 3.31 ± 0.02 eV

From CC[C@@H](O)[C@@H](CCl)SC
→ C/C=C/C(CCl)SC.O: reaction energy 0.55 ± 0.03 eV, activation energy 3.14 ± 0.03 eV
→ CCC=O.CSCCCl: reaction energy 0.59 ± 0.03 eV, activation energy 3.99 ± 0.03 eV
→ CC.CSC(C=O)CCl: reaction energy 0.59 ± 0.03 eV, activation energy 4.05 ± 0.03 eV
→ CC[C@H](CCl)[C@H](O)SC: reaction energy -0.05 ± 0.03 eV, activation energy 4.56 ± 0.03 eV

From C=CN1OC1F
→ C=CNC(=O)F: reaction energy -3.30 ± 0.02 eV, activation energy 0.98 ± 0.09 eV
→ C1=NC1.O=CF: reaction energy -0.65 ± 0.02 eV, activation energy 1.00 ± 0.02 eV
→ C/C=N\C(=O)F: reaction energy -3.01 ± 0.02 eV, activation energy 1.02 ± 0.09 eV
→ FC1N=CCO1: reaction energy -2.53 ± 0.02 eV, activation energy 1.02 ± 0.09 eV
→ C=C=NC(O)F: reaction energy -1.83 ± 0.02 eV, activation energy 1.27 ± 0.09 eV
→ O=C/N=C\CF: reaction energy -2.10 ± 0.02 eV, activation energy 1.42 ± 0.09 eV

From C#CCC(O)(NC)NO
→ C#CC/C(=N\O)NC.O: reaction energy 0.03 ± 0.03 eV, activation energy 1.85 ± 0.03 eV
→ C=C=C.CNC(=O)NO: reaction energy -0.22 ± 0.03 eV, activation energy 2.07 ± 0.03 eV
→ C#CC/C(=N\C)NO.O: reaction energy 0.43 ± 0.03 eV, activation energy 2.12 ± 0.03 eV
→ C=C1CC(O)(NC)NO1: reaction energy -1.13 ± 0.03 eV, activation energy 2.54 ± 0.03 eV
→ C#CCNC(O)(O)NC: reaction energy -1.44 ± 0.03 eV, activation energy 2.78 ± 0.03 eV

From C=CS[C@@](N)(F)[C@@H](C)Cl
→ C=CS/C(N)=C(\C)Cl.F: reaction energy 0.59 ± 0.03 eV, activation energy 1.74 ± 0.03 eV
→ C=CSC(=N)C(C)Cl.F: reaction energy 0.46 ± 0.03 eV, activation energy 1.84 ± 0.03 eV
→ CC(Cl)C(=N)F.CC=S: reaction energy 0.63 ± 0.03 eV, activation energy 1.87 ± 0.03 eV
→ C=CS.CC(Cl)C(=N)F: reaction energy 0.74 ± 0.03 eV, activation energy 2.28 ± 0.03 eV
→ C/C(Cl)=C(\N)F.CC=S: reaction energy 1.08 ± 0.03 eV, activation energy 2.42 ± 0.03 eV
→ C=CSC(N)(F)C=C.Cl: reaction energy 0.93 ± 0.03 eV, activation energy 2.84 ± 0.03 eV
→ C[C@@H]1N[C@](F)([C@@H](C)Cl)S1: reaction energy -0.04 ± 0.03 eV, activation energy 3.31 ± 0.03 eV

From C[C@@H]1B2C[C@@H]2C=C1O
→ CC1=C(O)C=CCB1: reaction energy -2.00 ± 0.02 eV, activation energy 1.27 ± 0.02 eV
→ CCB1CC1C=C=O: reaction energy -0.10 ± 0.02 eV, activation energy 3.48 ± 0.03 eV

From C=C(O)C(C)(O)F
→ C=C(O)C(C)=O.F: reaction energy 0.16 ± 0.02 eV, activation energy 1.80 ± 0.02 eV
→ C=C(O)C(=C)O.F: reaction energy 0.84 ± 0.02 eV, activation energy 2.63 ± 0.02 eV
→ CC(=O)C(C)(O)F: reaction energy -0.51 ± 0.02 eV, activation energy 2.64 ± 0.02 eV
→ C=C(O)C(=C)F.O: reaction energy 0.97 ± 0.02 eV, activation energy 3.45 ± 0.02 eV